Calculated reactions, lowest barriers found (gas phase, no zero-point energy; reactants and products apart; closed-shell steps only; from a machine-learned potential)

O=C(Br)N1OS1.SNC1=CCC1

| product | barrier (kJ/mol) | reaction energy (kJ/mol) | kind |
|---|---|---|---|
| Br.O=C(N1OS1)N(S)C1=CCC1 | 73 ± 4 | -45 ± 4 |  |
| O[C@@](Br)([C@@H]1CC/C1=N/S)N1OS1 | 126 ± 4 | -103 ± 4 | addition |
| SN[C@@]1(O[C@H](Br)N2OS2)C=CC1 | 136 ± 4 | 0 ± 4 | addition |
| OC(Br)(N1OS1)N(S)C1=CCC1 | 154 ± 4 | -40 ± 4 | addition |

O=C1NCC12CCO2

| product | barrier (kJ/mol) | reaction energy (kJ/mol) | kind |
|---|---|---|---|
| C=C1CCO1.N=C=O | 227 ± 2 | 20 ± 2 | retro-[2+2] cycloaddition |
| C=C1CNC1=O.C=O | 266 ± 9 | 55 ± 2 | retro-[2+2] cycloaddition |
| C=N.O=C=C1CCO1 | 279 ± 3 | 226 ± 2 | retro-[2+2] cycloaddition |
| O=C1NC12CCOC2 | 310 ± 2 | 37 ± 2 |  |
| O=C1NC/C1=C/CO | 374 ± 2 | -40 ± 2 |  |

C#CN1CCC([SiH3])C1

| product | barrier (kJ/mol) | reaction energy (kJ/mol) | kind |
|---|---|---|---|
| C=C=NCCC(=C)[SiH3] | 238 ± 2 | -19 ± 2 |  |
| C1=CN2CCC(C2)[SiH2]1 | 243 ± 2 | -165 ± 2 |  |
| C=C=NCC([SiH3])C=C | 268 ± 3 | -13 ± 2 |  |
| C#CNCCC(=C)[SiH3] | 308 ± 2 | 45 ± 2 |  |
| [SiH3]C1CCN2C=C2C1 | 308 ± 9 | 116 ± 2 |  |